Isomers, calculated energies in kcal/mol (gas phase, electronic energies; best shapes found)

| isomer | energy |
|---|---|
| CCC=C=C(C)C=O | 0.0 |
| CC#CCCCC=O | 4.1 ± 0.3 |
| C#C[C@@]1(C)CC[C@H]1O | 17.6 ± 0.3 |
| CC1=C=CCCC1O | 22.4 ± 0.3 |

| isomer | energy |
|---|---|
| CC1=N[C@@]2(C)S[C@@]2(F)[C@H]1C | 0.0 |
| CC1=NC(C)=C(F)SC1C | 2.0 ± 0.7 |
| CC1=N[C@@](C)(C(F)=S)[C@H]1C | 18.4 ± 0.7 |
| C/C=C(C)/N=C(/C)C(F)=S | 19.5 ± 0.7 |
| CC(=C=S)/N=C(/C)C(C)F | 26.2 ± 0.7 |

| isomer | energy |
|---|---|
| C=C(C)P(C)F | 0.0 |
| C/P=C(\C)CF | 28.1 ± 0.4 |
| CC1=C[PH]1(C)F | 39.0 ± 0.5 |
| C=C1C[PH]1(C)F | 44.6 ± 0.4 |

| isomer | energy |
|---|---|
| CC1=C(CC(=O)S)C1 | 0.0 |
| CC1=C(CC(O)=S)C1 | 2.9 ± 0.6 |
| CC1=C(/C=C(\O)S)C1 | 10.9 ± 0.6 |
| CC1=C[C@@]12C[C@]2(O)S | 34.4 ± 0.6 |

| isomer | energy |
|---|---|
| N=NCC(Cl)(Cl)C(=S)N=O | 0.0 |
| O=NC(SN1CN1)=C(Cl)Cl | 23.6 ± 2.1 |
| C=[N+]([NH-])SC(N=O)=C(Cl)Cl | 29.4 ± 2.1 |

| isomer | energy |
|---|---|
| F[B-](F)(F)[OH+]Cc1ccco1 | 0.0 |
| FB(F)OCC1(F)CC=CO1 | 11.4 ± 0.8 |
| F[B-](F)(F)[OH+]/C=C1/C=CCO1 | 14.9 ± 0.8 |
| F[B-](F)(F)[O+]1CC12C=CCO2 | 24.7 ± 0.8 |
| O=CC=C=CC[OH+][B-](F)(F)F | 30.7 ± 0.8 |
| O/C=C\C=C=C[OH+][B-](F)(F)F | 38.3 ± 0.8 |
| F[B-](F)(F)OCC1=CCC=[O+]1 | 43.2 ± 0.8 |

| isomer | energy |
|---|---|
| C[C@@H]1CC[C@@H](N)SC1(C)C | 0.0 |
| C[C@@H]1CC[C@@H](N)SC[C@H]1C | 7.3 ± 0.7 |
| CC(CCC=N)C(C)(C)S | 19.6 ± 0.7 |
| CC(C/C=C/N)C(C)(C)S | 19.6 ± 0.7 |
| CCC(C)C(C)(C)SC=N | 20.3 ± 0.7 |
| C=CC(C)(C)SC(N)CC | 23.4 ± 0.7 |

| isomer | energy |
|---|---|
| CC(C)=COCBr | 0.0 |
| COC(Br)=C(C)C | 2.6 ± 0.5 |
| CO/C(C)=C(/C)Br | 4.1 ± 0.5 |

| isomer | energy |
|---|---|
| C=COCOP(=O)([O-])OC | 0.0 |
| C=C([O-])COP(=O)(O)OC | 2.7 ± 0.7 |
| COP(=O)([O-])OCC1CO1 | 7.6 ± 0.7 |
| COP1(=O)OCC([O-])CO1 | 17.7 ± 0.7 |
| COP1(=O)OCC(C[O-])O1 | 25.2 ± 0.7 |

| isomer | energy |
|---|---|
| F[C@@]12CC[C@@H](C1)SC2 | 0.0 |
| FC1(CS)CC=CC1 | 12.5 ± 0.6 |
| CCC1CC(F)=CS1 | 15.2 ± 0.6 |